Calculated barriers (gas phase, no zero-point energy; relative to the pair in contact; closed-shell steps only)

From CC=C=O.O=N[O-]

| product | barrier (eV) |
|---|---|
| C/C=C(\[O-])ON=O | 0.16 ± 0.02 |
| C=CC([O-])(O)N=O | 2.19 ± 0.02 |

From CC(=C=O)CN.O=[N+]=O

| product | barrier (eV) |
|---|---|
| C=C(C#[O+])CN.O=[NH+][O-] | 0.36 ± 0.09 |

From C[C+](C)C.O=C=CCOC(F)(F)F

| product | barrier (eV) |
|---|---|
| CC(C)(C)[O+]=C=CC[O-].F[C+](F)F | 4.61 ± 0.10 |

From CC(=O)OCC=C=O.C[C+](C)C

| product | barrier (eV) |
|---|---|
| C[O+]1C(C)(C)C1(C)OCC=C=O | 4.93 ± 0.02 |